Calculated start, saddle point and product (gas phase, no zero-point energy; machine-learned potential, ±0.7 kcal/mol)

C=N[C@@H](C)[C@H](CC)C(C)=N → C=NC(C)/C(CC)=C(/C)N ([1,3] hydrogen shift)

26
reactant, positions in Å
C 0.088 1.547 2.789
N -0.378 0.617 2.065
C 0.463 0.162 0.962
C 0.745 -1.318 1.182
C -0.239 0.505 -0.379
C -1.310 -0.490 -0.830
C -2.549 -0.505 0.056
C 0.804 0.754 -1.453
C 1.373 -0.416 -2.211
N 1.157 1.965 -1.647
H -0.505 1.914 3.621
H 1.066 2.005 2.614
H 1.413 0.714 0.972
H -0.184 -1.872 1.297
H 1.307 -1.750 0.355
H 1.327 -1.449 2.093
H -0.710 1.477 -0.224
H -1.607 -0.223 -1.848
H -0.886 -1.495 -0.893
H -3.024 0.477 0.059
H -3.274 -1.231 -0.310
H -2.300 -0.743 1.087
H 0.583 -1.023 -2.649
H 2.034 -0.072 -3.003
H 1.943 -1.064 -1.544
H 1.867 2.013 -2.378

26
transition state, 67 kcal/mol above the reactant
C 0.129 1.577 2.722
N -0.385 0.655 2.024
C 0.445 0.106 0.950
C 0.727 -1.354 1.306
C -0.233 0.284 -0.418
C -1.337 -0.696 -0.767
C -2.601 -0.520 0.070
C 0.724 0.604 -1.452
C 1.321 -0.296 -2.480
N 0.972 1.894 -1.351
H -0.444 2.012 3.535
H 1.136 1.969 2.541
H 1.404 0.644 0.918
H -0.201 -1.906 1.439
H 1.308 -1.835 0.517
H 1.290 -1.413 2.237
H 0.065 1.835 -0.472
H -1.601 -0.553 -1.819
H -0.997 -1.736 -0.681
H -2.974 0.499 -0.024
H -3.380 -1.208 -0.259
H -2.403 -0.692 1.125
H 0.533 -0.918 -2.906
H 1.815 0.246 -3.283
H 2.033 -0.972 -2.004
H 1.861 2.276 -1.687

26
product, 2 kcal/mol relative to the reactant
C -0.029 1.920 2.203
N -0.441 0.804 1.770
C 0.548 -0.078 1.145
C 0.591 -1.374 1.943
C 0.182 -0.253 -0.317
C -0.717 -1.402 -0.693
C -2.188 -1.144 -0.361
C 0.580 0.669 -1.217
C 0.217 0.659 -2.673
N 1.332 1.809 -0.881
H -0.735 2.603 2.662
H 1.018 2.237 2.142
H 1.548 0.375 1.218
H -0.399 -1.820 2.014
H 1.269 -2.089 1.479
H 0.941 -1.168 2.954
H 1.880 1.728 -0.040
H -0.616 -1.628 -1.752
H -0.387 -2.303 -0.175
H -2.561 -0.294 -0.934
H -2.802 -2.014 -0.595
H -2.312 -0.899 0.693
H -0.640 0.028 -2.886
H -0.028 1.673 -2.991
H 1.056 0.315 -3.281
H 1.899 2.144 -1.643

Changing bonds at start, saddle and product (Å; atoms numbered as listed): C5–H17 1.09, 1.58, 2.62; N10–H17 2.40, 1.26, 1.01


C=C=CC(C)COC → C#CC.C/C=C\OC

20
reactant, positions in Å
C 0.641 0.675 2.759
C 1.089 0.748 1.533
C 1.522 0.796 0.300
C 0.657 0.651 -0.929
C 1.266 -0.360 -1.898
C -0.780 0.303 -0.593
O -0.840 -1.012 -0.089
C -2.132 -1.324 0.372
H 0.596 -0.275 3.273
H 0.313 1.558 3.290
H 2.583 0.952 0.132
H 0.629 1.627 -1.426
H 2.283 -0.076 -2.163
H 0.677 -0.413 -2.814
H 1.288 -1.349 -1.446
H -1.174 1.004 0.151
H -1.400 0.382 -1.497
H -2.109 -2.345 0.741
H -2.431 -0.652 1.183
H -2.869 -1.250 -0.434

20
transition state, 55 kcal/mol above the reactant
C 0.089 0.779 2.216
C 1.380 0.973 1.601
C 1.768 0.950 0.383
C 0.681 0.548 -0.954
C 1.457 -0.555 -1.660
C -0.655 0.218 -0.626
O -0.997 -1.090 -0.524
C -2.265 -1.306 0.066
H 0.042 -0.090 2.870
H -0.272 1.654 2.754
H 2.732 1.125 -0.067
H 0.715 1.503 -1.473
H 2.467 -0.220 -1.893
H 0.964 -0.844 -2.587
H 1.528 -1.434 -1.025
H -0.604 0.606 1.340
H -1.462 0.939 -0.618
H -2.486 -2.363 -0.037
H -2.242 -1.032 1.123
H -3.034 -0.720 -0.442

20
product, 17 kcal/mol relative to the reactant
C 1.118 -0.194 1.907
C 2.351 0.430 1.439
C 3.370 0.941 1.050
C -0.218 0.664 -1.576
C 0.804 -0.395 -1.840
C -1.323 0.492 -0.852
O -1.622 -0.701 -0.256
C -2.870 -0.706 0.411
H 1.339 -1.078 2.501
H 0.553 0.501 2.526
H 4.268 1.394 0.711
H -0.064 1.651 -1.988
H 1.749 -0.150 -1.353
H 0.999 -0.487 -2.908
H 0.469 -1.362 -1.469
H 0.490 -0.487 1.068
H -2.035 1.290 -0.686
H -2.984 -1.687 0.860
H -2.899 0.056 1.194
H -3.689 -0.533 -0.290

Bond lengths, start to saddle to product (Å; atoms in order): C3–C4 1.51, 1.77, 4.46; C6–H16 1.10, 2.00, 2.82; C1–H16 3.19, 1.13, 1.09


CC#C[C@]12CNC[C@@]1(C)C2 → C=C1CNCC(=C=CC)C1

23
reactant, positions in Å
C -3.443 1.005 -1.573
C -2.092 0.844 -1.044
C -0.974 0.729 -0.602
C 0.351 0.555 -0.079
C 1.533 0.676 -1.020
N 2.621 0.057 -0.262
C 2.040 -1.080 0.451
C 0.678 -0.583 0.882
C -0.355 -1.595 1.317
C 0.644 0.832 1.377
H -4.181 0.635 -0.862
H -3.564 0.453 -2.502
H -3.660 2.054 -1.769
H 1.286 0.149 -1.950
H 1.782 1.711 -1.262
H 3.390 -0.217 -0.856
H 1.894 -1.966 -0.185
H 2.676 -1.363 1.291
H 0.086 -2.590 1.366
H -0.757 -1.363 2.303
H -1.189 -1.632 0.615
H -0.210 1.103 1.980
H 1.578 1.324 1.609

23
transition state, 38 kcal/mol above the reactant
C -3.297 0.159 -0.991
C -1.841 0.194 -0.718
C -0.813 0.941 -0.757
C 0.446 1.039 -0.245
C 1.690 0.903 -1.084
N 2.625 0.136 -0.266
C 1.915 -0.983 0.342
C 0.644 -0.436 0.946
C -0.497 -1.248 1.088
C 0.640 1.026 1.248
H -3.830 -0.252 -0.133
H -3.516 -0.478 -1.846
H -3.686 1.155 -1.193
H 1.418 0.414 -2.028
H 2.135 1.873 -1.314
H 3.427 -0.170 -0.797
H 1.645 -1.778 -0.369
H 2.552 -1.424 1.111
H -0.362 -2.308 0.904
H -1.181 -1.017 1.897
H -1.321 -0.814 0.018
H -0.229 1.354 1.804
H 1.571 1.451 1.604

23
product, -1 kcal/mol relative to the reactant
C -3.037 1.688 -1.862
C -2.309 0.423 -1.502
C -1.147 0.388 -0.897
C 0.011 0.372 -0.288
C 1.327 0.355 -1.045
N 2.390 -0.056 -0.130
C 2.023 -1.273 0.589
C 0.933 -0.935 1.578
C 0.681 -1.667 2.662
C 0.142 0.295 1.214
H -4.016 1.716 -1.383
H -3.198 1.749 -2.938
H -2.473 2.563 -1.545
H 1.228 -0.312 -1.911
H 1.561 1.354 -1.415
H 3.246 -0.199 -0.647
H 1.661 -2.060 -0.091
H 2.897 -1.661 1.108
H 1.281 -2.534 2.909
H -0.134 -1.420 3.327
H -2.788 -0.515 -1.762
H -0.834 0.290 1.692
H 0.691 1.176 1.559

Bond lengths, start to saddle to product (Å; atoms in order): C4–C8 1.53, 1.91, 2.46; C9–H21 1.09, 1.42, 5.74; C2–H21 3.11, 1.35, 1.09